Loss of water, calculated (gas phase, no zero-point energy; closed-shell steps only; machine-learned potential)

barrier in kJ/mol
CCC1(O)NCCN1O | C/C=C1/NCCN1O.O | 225 ± 3
O=C(O)C(S)CBr | O.O=C1SC1CBr | 227 ± 2
CC(=O)CC(CO)C(=O)O | C=C(CC(C)=O)C(=O)O.O | 247 ± 2
CC(CN(C)O)N=N | C=NCC(C)N=N.O | 270 ± 2
O=C(O)C(CCO)CC1CC1 | C=CC(CC1CC1)C(=O)O.O | 297 ± 2
C[Si](C)(C)C(CCF)C(=O)O | C[Si](C)(C)C(=C=O)CCF.O | 315 ± 3
CSCCC(=O)O | CSCC=C=O.O | 332 ± 2
COCCCC(=O)O | COCCC=C=O.O | 333 ± 1
CSC(C)C(=O)O | CSC(C)=C=O.O | 337 ± 2
CC(CN)C(=O)O | CC(=C=O)CN.O | 345 ± 2